Easiest reactions found, calculated (electronic energies, gas phase; products apart; machine-learned potential, ±0.7 kcal/mol)

{"reactant": "FC1=C(S)[SiH2]CCN1", "reactions_kcal_mol": [{"product": "F.[S-]C1=C=[NH+]CC[SiH2]1", "barrier": 47.7, "reaction_energy": 44.0, "type": "loss of hydrogen fluoride"}, {"product": "F.SC1=C=NCC[SiH2]1", "barrier": 64.6, "reaction_energy": 36.8, "type": "loss of hydrogen fluoride"}, {"product": "FC1=NCC[SiH2]C1=S.[H][H]", "barrier": 88.6, "reaction_energy": 35.7, "type": "loss of hydrogen"}, {"product": "CC[N-]/C(F)=C1\\[SiH2][SH+]1", "barrier": 95.8, "reaction_energy": 51.6}]}

{"reactant": "C[C@@H](O)[C@@H]1CC=C(S)N1C", "reactions_kcal_mol": [{"product": "CC(O)C1CC=C([S-])[NH+]1C", "barrier": 35.0, "reaction_energy": 9.8, "type": "[1,3] hydrogen shift"}, {"product": "C[C@H]1O[C@@]2(S)CC[C@@H]1N2C", "barrier": 39.6, "reaction_energy": -1.7}, {"product": "C[C-](O)C1CC=C(S)[NH+]1C", "barrier": 75.8, "reaction_energy": 75.0, "type": "[1,3] hydrogen shift"}, {"product": "C=CC1CC=C(S)N1C.O", "barrier": 75.8, "reaction_energy": 17.5, "type": "loss of water"}, {"product": "C/C=C1/CC=C(S)N1C.O", "barrier": 76.6, "reaction_energy": 14.6, "type": "loss of water"}, {"product": "CC=O.CN1CCC=C1S", "barrier": 95.2, "reaction_energy": 19.0, "type": "loss of acetaldehyde"}]}

{"reactant": "CCC1=C=C(C)CCC1CN", "reactions_kcal_mol": [{"product": "C=C(C)C#CCC.C=CCN", "barrier": 50.2, "reaction_energy": 19.4, "type": "retro-[4+2] cycloaddition"}, {"product": "CCC1=C[C@@]2(C)CC[C@@H]1[C@H]2N", "barrier": 80.0, "reaction_energy": -43.2}, {"product": "C=N.CCC1=C=C(C)CCC1", "barrier": 102.7, "reaction_energy": 24.1}]}

{"reactant": "C=CS/C(Cl)=C\\CF", "reactions_kcal_mol": [{"product": "C[C@@H]1S[C@]1(Cl)/C=C/F", "barrier": 42.6, "reaction_energy": -6.8}, {"product": "C=C.F/C=C/C(=S)Cl", "barrier": 53.0, "reaction_energy": 15.5, "type": "loss of ethylene"}, {"product": "C#C.FCCC(=S)Cl", "barrier": 57.3, "reaction_energy": 31.2, "type": "loss of acetylene"}, {"product": "C=CSC#CCF.Cl", "barrier": 61.1, "reaction_energy": 30.2, "type": "loss of hydrogen chloride"}, {"product": "C=C=C(Cl)SC=C.F", "barrier": 75.8, "reaction_energy": 24.9, "type": "loss of hydrogen fluoride"}]}